Computed reactions, easiest found (electronic energies, gas phase; machine-learned potential, ±0.7 kcal/mol)

product, reaction energy, barrier (kcal/mol)

# C[BH2-][O+]1CC1c1cccs1
CBOC(C)c1cccs1	-65.8	42.7
BOC(CC)c1cccs1	-53.8	52.1
C[BH-]1[O+]2CC2C12C=CCS2	2.4	53.6
C[BH2-]O/C=C\C1=[S+]C=CC1	-10.8	75.0
C[BH-]1C[O+]1Cc1cccs1	-15.6	77.8